Calculated reactions and barriers (gas phase, electronic energies; products apart)

C=C(S[NH2:1])C(S)[CH:2]=[O:3]>>C=C1S[NH:1][C@H:2]([OH:3])[C@H]1S
broken N1–H4; formed N1–C2, O3–H4
reaction energy -34 ± 2 kJ/mol; Ea = 152 ± 2 kJ/mol

C=C(SN)C([SH:1])[CH:2]=[O:3]>>C=C(SN)[C@@H]1[S:1][C@@H:2]1[OH:3]
broken S1–H4; formed S1–C2, O3–H4
reaction energy 12 ± 2 kJ/mol; Ea = 165 ± 2 kJ/mol

NS[C:2](C(C=O)[SH:3])=[CH2:1]>>NS[C@@:2]1([CH3:1])[C@@H](C=O)[S:3]1
broken S3–H4; formed C1–H4, C2–S3
reaction energy -21 ± 2 kJ/mol; Ea = 177 ± 3 kJ/mol

SC(C(=[CH2:1])[S:2][NH2:3])[CH:4]=[O:5]>>S[C@H]1C(=[S:2])[CH2:1][O:5][C@@H:4]1[NH2:3]
broken S2–N3; formed C1–O5, N3–C4
reaction energy -47 ± 2 kJ/mol; Ea = 191 ± 2 kJ/mol

C=C(SN)[CH:1]([SH:2])[CH:3]=O>>C=C(SN)[CH:1]=[S:2].O=[CH2:3]
broken C1–C3, S2–H4; formed C3–H4
reaction energy 102 ± 2 kJ/mol; Ea = 301 ± 9 kJ/mol

NS[C:2](=[CH2:1])[CH:3](S)C=[O:4]>>NS[C:2]#[CH:1].S/[CH:3]=C\[OH:4]
broken C1–H5, C2–C3; formed O4–H5
reaction energy 189 ± 2 kJ/mol; Ea = 301 ± 2 kJ/mol